Computed activation energies (gas phase, no zero-point energy; relative to separate molecules; machine-learned potential, ±0.8 kcal/mol)

C=[C:2]=[CH:1]C(F)(F)F.F[B:3](F)[F:4]>>C=[C:2]([CH:1](C(F)(F)F)[B:3](F)F)[F:4]
broken B3-F4; formed C1-B3, C2-F4
activation energy 35 kcal/mol

FC(F)(F)C=[C:1]=[CH2:2].F[B:3](F)[F:4]>>FC(F)(F)/C=[C:1](\[CH2:2][F:4])[B:3](F)F
broken B3-F4; formed C1-B3, C2-F4
activation energy 39 kcal/mol